Isomers, calculated energies in kcal/mol (gas phase, no zero-point energy; best shapes found; from a machine-learned potential, ±0.5 kcal/mol)

isomer,energy
CCC(C)(C)C(=O)C(C)=C=O,0.0
COC1=C(C=O)CCC1(C)C,6.3
CCC(C)(C)C(=C=C=O)OC,27.7
COC1(C=C=O)CCC1(C)C,30.8